Computed activation energies (gas phase, no zero-point energy; relative to separate molecules; closed-shell steps only)

From C#[N+][O-].COC(=O)CBr

| product | barrier (kcal/mol) |
|---|---|
| COC1(CBr)OC=NO1 | 21.1 ± 0.6 |
| COC(O)(C#[N+][O-])CBr | 40.4 ± 0.6 |
| CO/C=N\OC(=O)CBr | 40.6 ± 0.7 |
| COC(=O)CO/N=C\Br | 49.1 ± 0.7 |
| C=C([O-])OC.O=[N+]=CBr | 51.2 ± 2.1 |
| [CH]N(O)C(Br)C(=O)OC | 67.0 ± 0.6 |
| CO/N=C\OC(=O)CBr | 72.8 ± 0.6 |


From NCCBr.[SiH4]

| product | barrier (kcal/mol) |
|---|---|
| [H][H].[SiH3]NCCBr | 44.2 ± 0.3 |
| CCBr.N[SiH3] | 77.9 ± 0.3 |
| NC([SiH3])CBr.[H][H] | 79.2 ± 0.3 |
| NCC([SiH3])Br.[H][H] | 81.5 ± 0.3 |


From BrCc1ccco1.S

| product | barrier (kcal/mol) |
|---|---|
| SC1(CBr)C=CCO1 | 36.3 ± 0.6 |
| S[C@@H]1C=C[C@@H](CBr)O1 | 40.1 ± 0.6 |
| SC1C=C(CBr)OC1 | 45.5 ± 0.6 |
| S[C@@H]1C=CO[C@H]1CBr | 46.4 ± 0.6 |
| SC1(CBr)CC=CO1 | 47.7 ± 0.6 |
| SC1CC=C(CBr)O1 | 50.7 ± 0.6 |


From C1=CCC=C1.SCBr

| product | barrier (kcal/mol) |
|---|---|
| BrCSC1C=CCC1 | 25.0 ± 0.6 |
| S[C@@H](Br)[C@H]1C=CCC1 | 47.8 ± 0.6 |
| S[C@@H](Br)[C@@H]1C=CCC1 | 49.0 ± 0.6 |
| BrCSC1CC=CC1 | 49.5 ± 0.6 |


From F.FC(F)CBr

| product | barrier (kcal/mol) |
|---|---|
| Br.FCC(F)F | 65.8 ± 0.5 |


From CC[C@@](C)(O)C[C@H](C)Br

| product | barrier (kcal/mol) |
|---|---|
| CC/C(C)=C\C(C)Br.O | 65.9 ± 0.6 |
| CC/C(C)=C/C(C)Br.O | 67.8 ± 0.6 |
| C/C=C(/C)CC(C)Br.O | 72.2 ± 0.6 |
| C=C(CC)CC(C)Br.O | 72.6 ± 0.6 |
| CC(C)Br.CCC(C)=O | 88.0 ± 0.7 |
| CC.CC(=O)CC(C)Br | 88.0 ± 0.6 |
| C.CCC(=O)CC(C)Br | 89.2 ± 0.7 |


From CCNNC(C)(CC)C(C)=S

| product | barrier (kcal/mol) |
|---|---|
| C.CCN1NC(C)(CC)C1=S | 97.3 ± 2.2 |


From CP(C)CBr.O=CO

| product | barrier (kcal/mol) |
|---|---|
| C.CP(CBr)OC=O | 67.9 ± 0.6 |
| CBr.CP(C)OC=O | 73.0 ± 0.6 |
| CP(CBr)CC(O)O | 79.9 ± 0.6 |
| CP(C)C(Br)C(O)O | 80.4 ± 0.6 |